Lowest calculated barriers found (electronic energies, gas phase; relative to separate molecules; products apart, ions in contact; closed-shell steps only; from a machine-learned potential)

C[C@H]1OCO[C@@]1(C)CN
1. C/C(=C\N)C(C)OCO; ΔE = +22 ± 3 kJ/mol   barrier 280 ± 3 kJ/mol
2. C=C(CN)C(C)OCO; ΔE = +61 ± 3 kJ/mol   barrier 282 ± 3 kJ/mol
3. C=CC(C)(CN)OCO; ΔE = +67 ± 3 kJ/mol   barrier 284 ± 3 kJ/mol
4. C[C@@H](OC=O)[C@H](C)CN; ΔE = -56 ± 3 kJ/mol   barrier 361 ± 9 kJ/mol
5. C=N.C[C@H]1OCO[C@@H]1C; ΔE = +105 ± 3 kJ/mol   barrier 438 ± 3 kJ/mol

---

NC(O)SCCCl
1. NC=O.SCCCl; ΔE = -4 ± 2 kJ/mol   barrier 125 ± 2 kJ/mol
2. N=CO.SCCCl; ΔE = +41 ± 2 kJ/mol   barrier 187 ± 2 kJ/mol
3. N.O=CSCCCl; ΔE = +13 ± 2 kJ/mol   barrier 188 ± 2 kJ/mol
4. N=CSCCCl.O; ΔE = +35 ± 2 kJ/mol   barrier 214 ± 2 kJ/mol
5. C=CSC(N)O.Cl; ΔE = +80 ± 2 kJ/mol   barrier 269 ± 2 kJ/mol

---

C/C(=C/[N+](=O)[O-])CC#N
1. CC(/C=[N+](/[O-])O)=C\C#N; ΔE = +27 ± 3 kJ/mol   barrier 138 ± 3 kJ/mol
2. CC1(CC#N)C=[N+]([O-])O1; ΔE = +66 ± 3 kJ/mol   barrier 200 ± 3 kJ/mol
3. C/C(=C/ON=O)CC#N; ΔE = -7 ± 3 kJ/mol   barrier 243 ± 3 kJ/mol
4. CC(=C=[N+]([O-])O)CC#N; ΔE = +155 ± 3 kJ/mol   barrier 267 ± 3 kJ/mol
5. C#N.Cc1co[n+]([O-])c1; ΔE = +73 ± 3 kJ/mol   barrier 323 ± 3 kJ/mol

---

C[C@H](F)N1[C@H]2OC[C@H]21
1. CC(F)/N=C/CC=O; ΔE = -178 ± 2 kJ/mol   barrier 240 ± 2 kJ/mol
2. C[C@H](F)/N=C/[C@@H]1CO1; ΔE = -89 ± 2 kJ/mol   barrier 257 ± 2 kJ/mol

---

NC(=O)C1NCC(=S)O1
1. NC(=O)C(=S)CNC=O; ΔE = -27 ± 3 kJ/mol   barrier 285 ± 3 kJ/mol
2. N/C(O)=C1\NCC(=S)O1; ΔE = +102 ± 3 kJ/mol   barrier 293 ± 3 kJ/mol

---

CO/C=C(/C)N(C)C
1. [CH2-]/[N+](C)=C(/C)COC; ΔE = +111 ± 2 kJ/mol   barrier 210 ± 2 kJ/mol
2. [CH2-]/C(=C/OC)[NH+](C)C; ΔE = +234 ± 2 kJ/mol   barrier 279 ± 2 kJ/mol
3. C/N=C(/C)C(C)OC; ΔE = -57 ± 2 kJ/mol   barrier 288 ± 9 kJ/mol
4. [CH2-]/[O+]=C/C(C)N(C)C; ΔE = +210 ± 2 kJ/mol   barrier 358 ± 9 kJ/mol

---

C/C(O)=C/c1ccc(C#N)cc1
1. CC(=O)/C=C1/C=CC(C#N)=CC1; ΔE = +82 ± 4 kJ/mol   barrier 155 ± 4 kJ/mol
2. CC(=O)Cc1ccc(C#N)cc1; ΔE = -27 ± 4 kJ/mol   barrier 257 ± 4 kJ/mol
3. CC(=O)[C@H]1C2=CC=C(C#N)C[C@H]21; ΔE = +230 ± 4 kJ/mol   barrier 336 ± 4 kJ/mol
4. C.N#Cc1ccc(C=C=O)cc1; ΔE = +70 ± 4 kJ/mol   barrier 372 ± 4 kJ/mol

---

N#C/C([O-])=C/COC(F)(F)F
1. C=CC(=O)C#N.[O-]C(F)(F)F; ΔE = -9 ± 3 kJ/mol   barrier 18 ± 3 kJ/mol
2. FC(F)F.N#CC(=O)/C=C\[O-]; ΔE = -15 ± 3 kJ/mol   barrier 478 ± 9 kJ/mol
3. N=C1C([O-])=C1COC(F)(F)F; ΔE = +173 ± 3 kJ/mol   barrier 483 ± 3 kJ/mol

---

ClC1(Br)C=NC1.FCOC1=CN1
1. FCOC1(N2CC(Cl)(Br)C2)C=N1; ΔE = -243 ± 4 kJ/mol   barrier 41 ± 4 kJ/mol
2. FCO[C@]1([C@H]2N=C[C@]2(Cl)Br)[CH-][NH2+]1; ΔE = -90 ± 4 kJ/mol   barrier 186 ± 4 kJ/mol

---

C/C=C/CN.C=CC(=C)OC
1. COC1=CC[C@H](C)[C@@H](CN)C1; ΔE = -180 ± 3 kJ/mol   barrier 111 ± 3 kJ/mol

---

C=NN(CBr)C1C=C1C(C)=O
1. CC(=O)C1(C/N=N\CBr)C=C1; ΔE = +46 ± 3 kJ/mol   barrier 231 ± 3 kJ/mol
2. C=N/N=C\Br.CC(=O)C1C=C1; ΔE = +84 ± 3 kJ/mol   barrier 264 ± 3 kJ/mol

---

C=C(C)B(O)O.F
1. C=C(C)B(O)F.O; ΔE = -21 ± 2 kJ/mol   barrier 82 ± 2 kJ/mol
2. CC(C)(O)B(O)F; ΔE = -70 ± 2 kJ/mol   barrier 148 ± 2 kJ/mol
3. C=CC.OB(O)F; ΔE = -123 ± 2 kJ/mol   barrier 150 ± 2 kJ/mol
4. CC(CF)B(O)O; ΔE = -41 ± 2 kJ/mol   barrier 208 ± 2 kJ/mol
5. C/C(=C/F)B(O)O.[H][H]; ΔE = +82 ± 2 kJ/mol   barrier 418 ± 2 kJ/mol